Isomers, calculated energies in kcal/mol (gas phase, no zero-point energy; best shapes found; machine-learned potential)

NCC(S)C(=O)CS  0.0
NC/C(S)=C(/O)CS  5.3 ± 0.6
NC[C@@H](S)[C@@]1(O)CS1  6.3 ± 0.6
NCC(=[SH+])C(O)C[S-]  58.2 ± 2.1

CC(=O)NCOCS(C)=O  0.0
C/C(O)=N\COCS(C)=O  17.8 ± 0.7
C=C(O)NCOCS(C)=O  29.0 ± 0.7
[CH2-][S+](O)COCNC(C)=O  31.5 ± 0.7
CC(=O)NCO[CH-][S+](C)O  32.8 ± 0.7
C[S+]1[CH-]OCNC(C)(O)O1  43.9 ± 0.7

BCC(C)N(C)C  0.0
BC(C)CN(C)C  3.1 ± 0.5
[BH3-]C(C)C=[N+](C)C  9.0 ± 0.5

C[C@@]12OCCO[C@@H]1S2  0.0
C1CO[C@@H]2SC[C@@H]2O1  2.4 ± 0.6
C/C(=C\S)OCC=O  3.5 ± 0.6
C=C1OCCOC1S  4.7 ± 0.6
C/C(=C/S)OCC=O  6.0 ± 0.6
C=C(C=S)OCCO  9.2 ± 0.6
C=COC(=C)C(O)S  12.9 ± 0.6